Computed reactant, transition state and product (gas phase, electronic energies; ±2 kJ/mol)

C[C@H]1SN[C@@]12OC=C2O → CC1SN/C1=C(\O)C=O (ring opening)

16
reactant, positions in Å
C -0.916 1.513 -1.098
C 0.076 1.162 -0.020
S -0.241 1.770 1.685
N 0.300 0.090 1.921
C 0.048 -0.258 0.545
O -1.232 -0.952 0.291
C -0.475 -1.957 -0.352
C 0.726 -1.429 -0.114
O 2.006 -1.692 -0.446
H -0.684 0.955 -2.006
H -0.862 2.576 -1.332
H -1.926 1.265 -0.785
H 1.094 1.428 -0.303
H -0.305 -0.431 2.549
H -0.944 -2.782 -0.858
H 2.570 -1.394 0.275

16
transition state, 55 kJ/mol above the reactant
C -0.948 1.651 -0.900
C 0.080 1.237 0.116
S -0.194 1.726 1.888
N 0.201 0.034 1.890
C 0.178 -0.210 0.587
O -1.500 -1.046 -0.230
C -0.551 -1.869 -0.586
C 0.629 -1.436 -0.080
O 1.878 -2.004 0.072
H -0.739 1.138 -1.838
H -0.896 2.726 -1.071
H -1.942 1.368 -0.574
H 1.084 1.570 -0.152
H 0.246 -0.623 2.651
H -0.751 -2.734 -1.214
H 2.464 -1.662 -0.606

16
product, -109 kJ/mol relative to the reactant
C -1.542 1.385 -0.228
C -0.049 1.318 0.019
S 0.466 1.944 1.684
N 1.126 0.312 1.625
C 0.524 -0.020 0.422
O -0.454 -0.713 -2.233
C -0.033 -1.544 -1.448
C 0.493 -1.250 -0.126
O 0.975 -2.320 0.618
H -1.774 0.946 -1.194
H -1.868 2.424 -0.221
H -2.079 0.851 0.554
H 0.515 1.804 -0.775
H 1.011 -0.311 2.413
H -0.009 -2.616 -1.708
H 1.934 -2.343 0.552

Changing bonds at start, saddle and product (Å; atoms numbered as listed): C5-O6 1.48, 2.05, 2.91


CC(C)OC(C)(O)O → CC(=O)O.CC(C)O (loss of acetic acid)

20
reactant, positions in Å
C 1.281 1.297 1.048
C 0.563 -0.029 0.896
C 0.061 -0.565 2.219
O -0.585 0.143 0.051
C -0.450 -0.276 -1.273
C -1.677 0.213 -2.004
O 0.688 0.232 -1.892
O -0.305 -1.678 -1.332
H 1.586 1.676 0.077
H 0.620 2.024 1.518
H 2.165 1.180 1.676
H 1.228 -0.766 0.442
H -0.416 -1.536 2.089
H 0.886 -0.677 2.922
H -0.668 0.123 2.646
H -1.648 -0.156 -3.025
H -2.572 -0.149 -1.503
H -1.685 1.299 -2.005
H 1.346 -0.467 -1.889
H -0.975 -2.055 -0.758

20
transition state, 148 kJ/mol above the reactant
C 0.778 1.318 1.018
C 0.496 -0.168 0.971
C 0.171 -0.742 2.335
O -0.628 -0.396 0.122
C -0.380 -0.470 -1.605
C -1.321 0.568 -2.129
O 0.909 -0.177 -1.888
O -0.706 -1.738 -1.588
H 0.994 1.699 0.022
H -0.087 1.845 1.419
H 1.637 1.520 1.657
H 1.365 -0.693 0.558
H -0.045 -1.807 2.266
H 1.014 -0.603 3.012
H -0.699 -0.238 2.753
H -1.382 0.444 -3.209
H -2.302 0.415 -1.692
H -0.959 1.566 -1.903
H 1.380 -1.018 -1.842
H -0.793 -1.491 -0.372

20
product, -34 kJ/mol relative to the reactant
C 0.369 1.931 2.073
C 0.606 0.586 1.422
C 0.597 -0.547 2.432
O -0.422 0.412 0.456
C -0.472 -1.323 -2.494
C -1.085 0.013 -2.761
O -0.369 -2.067 -3.608
O -0.097 -1.734 -1.420
H 0.376 2.722 1.327
H -0.600 1.933 2.572
H 1.142 2.140 2.811
H 1.578 0.603 0.915
H 0.748 -1.506 1.936
H 1.392 -0.416 3.167
H -0.361 -0.572 2.951
H -0.542 0.504 -3.566
H -2.111 -0.131 -3.097
H -1.068 0.615 -1.859
H 0.029 -2.907 -3.343
H -0.269 -0.421 -0.007

Changing bonds at start, saddle and product (Å; atoms numbered as listed): O4-C5 1.40, 1.75, 3.42; O8-H20 0.96, 1.24, 1.94; O4-H20 2.38, 1.21, 0.97